Lowest calculated barriers found (gas phase, no zero-point energy; products apart; machine-learned potential, ±0.5 kcal/mol)

Reactant: O=C(O)CC(=O)OC(=O)O
Product: O=C(O)CC(=O)O.O=C=O
Barrier: 8 kcal/mol
Reaction energy: -15 kcal/mol

Reactant: O=C(O)CC(=O)OC(=O)O
Product: O=C(O)O.O=C=CC(=O)O
Barrier: 34 kcal/mol
Reaction energy: 19 kcal/mol

Reactant: O=C(O)CC(=O)OC(=O)O
Product: C=C(O)OC(=O)O.O=C=O
Barrier: 36 kcal/mol
Reaction energy: 10 kcal/mol

Reactant: O=C(O)CC(=O)OC(=O)O
Product: O=C(O)/C=C(/O)OC(=O)O
Barrier: 68 kcal/mol
Reaction energy: 14 kcal/mol